Easiest computed reactions found for CN(C)/C=C/CCl, by partner (electronic energies, gas phase; relative to the pair in contact; products in contact)

- nitronium → C[N+](C)=C/C=C\Cl.O=[NH+][O-] (barrier 7 ± 2 kcal/mol, reaction energy -36 ± 2 kcal/mol)
- acetaldehyde enolate → C=COC(C=C)N(C)C.[Cl-] (barrier 9 ± 1 kcal/mol, reaction energy -21 ± 1 kcal/mol)
- methanethiolate → C=CC(SC)N(C)C.[Cl-] (barrier 7 ± 1 kcal/mol, reaction energy -17 ± 1 kcal/mol)
- chloride → C=CC(Cl)N(C)C.[Cl-] (barrier 11 ± 1 kcal/mol, reaction energy 1 ± 1 kcal/mol)
- hydroxide → C=C[C]N(C)C.O.[Cl-] (barrier 7 ± 1 kcal/mol, reaction energy -6 ± 1 kcal/mol)